[R]CCBr with methoxide (loss of bromide): computed barriers for 6 substituents R (electronic energies, gas phase; relative to the pair in contact; lowest routes found; ±0.7 kcal/mol)

R = methylsulfinyl: CS(=O)CCBr.C[O-] → C=CS(C)=O.CO.[Br-]

barrier, kcal/mol
CN(C)CCBr.C[O-] → C=CN(C)C.CO.[Br-]: 3.0
C[O-].Cc1ccc(CCBr)cc1 → C=Cc1ccc(C)cc1.CO.[Br-]: 4.9
C[O-].Fc1ccc(CCBr)cc1 → C=Cc1ccc(F)cc1.CO.[Br-]: 5.2
COCCBr.C[O-] → C=COC.CO.[Br-]: 7.0
CS(=O)CCBr.C[O-] → C=CS(C)=O.CO.[Br-]: 9.7
CC(=O)CCCBr.C[O-] → C=CCC(C)=O.CO.[Br-]: 10.0